Calculated barriers (electronic energies, gas phase; closed-shell steps only; from a machine-learned potential, ±0.8 kcal/mol)

reaction, barrier (kcal/mol)
C=C(C)[C@@](C)(CC=N)[C@@H](C)N>>C=C1CNCC[C@@]1(C)[C@@H](C)N  56
C=C(C)[C@@](C)(CC=N)[C@@H](C)N>>C=CC(C)(CC=N)C(=C)C.N  73